Calculated barriers for different R in [R]CSSCS (gas phase, electronic energies; products apart; closed-shell steps only; lowest routes found)

R = tert-butyl: CC(C)(C)CSSCS → CC(C)(C)C=S.SCS

R,barrier / kcal/mol,reaction energy / kcal/mol
cyano,64.6 ± 0.5,33.6 ± 0.5
dimethylamino,66.1 ± 2.1,9.8 ± 0.6
propynyl,66.8 ± 0.6,27.6 ± 0.6
4-aminophenyl,71.9 ± 0.8,25.1 ± 0.8
cyclopropyl,72.6 ± 0.6,25.8 ± 0.6
tert-butyl,73.1 ± 0.7,28.0 ± 0.6
carboxymethyl,73.1 ± 0.6,30.8 ± 0.6